Loss of ethane, calculated (gas phase, electronic energies; products apart; closed-shell steps only)

(barrier, reaction energy; eV)
C=C(OC)P(O)CC | C=C(OC)P=O.CC | 3.07 ± 0.02 | 0.90 ± 0.02
C=C=C[C@@](S)(CC)[C@@H](C)N | C=C=CC(=S)C(C)N.CC | 3.22 ± 0.03 | 0.59 ± 0.03
CCC1(S)CC=C(F)S1 | CC.FC1=CCC(=S)S1 | 3.35 ± 0.03 | 0.57 ± 0.03
CC[C@@](C)(S)[C@H](C)Cl | CC.CC(=S)C(C)Cl | 3.48 ± 0.02 | 0.86 ± 0.02
CCC(=S)NOCO | CC.OCON=C=S | 3.73 ± 0.03 | 1.05 ± 0.02
C=C=C(S)C(O)CC | C=C=C(S)C=O.CC | 3.80 ± 0.02 | 0.42 ± 0.02
CCOC(C)C(C)(C)F | CC.CC(=O)C(C)(C)F | 3.82 ± 0.09 | 0.02 ± 0.03
CC/C(C)=C(\Cl)CC(O)CC | CC.CC/C(C)=C(\Cl)CC=O | 3.95 ± 0.03 | 0.71 ± 0.03
C=C(CC)POC | C=C=POC.CC | 4.30 ± 0.09 | 1.19 ± 0.02
CCCC(=O)C(N)(CC)[SiH2]O | CC.CCCC(=O)C(=N)[SiH2]O | 4.49 ± 0.03 | 0.83 ± 0.03